Computed reactions, easiest found (electronic energies, gas phase; reactants and products apart; closed-shell steps only; machine-learned potential)

Start: FC1=C(C=S)CO1

| product | reaction energy (kJ/mol) | barrier (kJ/mol) | kind |
|---|---|---|---|
| C=C(C=S)C(=O)F | -138 ± 2 | 103 ± 2 | ring opening |

* * *

Start: CC(=O)[SiH3].Cl

| product | reaction energy (kJ/mol) | barrier (kJ/mol) | kind |
|---|---|---|---|
| CC(O)([SiH3])Cl | -48 ± 2 | 59 ± 2 | addition |
| CC(=O)[SiH2]Cl.[H][H] | -83 ± 1 | 145 ± 2 |  |
| CC=O.[SiH3]Cl | -116 ± 2 | 169 ± 2 |  |
| CC(=O)Cl.[SiH4] | -14 ± 2 | 188 ± 1 |  |

* * *

Start: C=CN(C)C.CC(=O)NCC=O

| product | reaction energy (kJ/mol) | barrier (kJ/mol) | kind |
|---|---|---|---|
| CC(=O)N(CC=O)C(C)N(C)C | -61 ± 4 | 122 ± 4 | addition |
| C/C(=N/CC=O)OC(C)N(C)C | 8 ± 4 | 135 ± 4 | addition |

* * *

Start: COC(=O)CC=O

| product | reaction energy (kJ/mol) | barrier (kJ/mol) | kind |
|---|---|---|---|
| C=C(O)OC.[C-]#[O+] | 96 ± 1 | 212 ± 1 | loss of carbon monoxide |
| C=C(OC)OC=O | 80 ± 1 | 228 ± 1 | [1,3] shift of a group |
| COC(=O)/C=C/O | 12 ± 1 | 260 ± 1 | [1,3] hydrogen shift |
| COC(=O)/C=C\O | -19 ± 1 | 262 ± 1 | [1,3] hydrogen shift |
| CO/C(O)=C\C=O | 80 ± 1 | 266 ± 1 | [1,3] hydrogen shift |
| COC1CC(=O)O1 | 41 ± 1 | 272 ± 1 |  |
| CO.O=C=CC=O | 141 ± 1 | 279 ± 1 | loss of methanol |
| COC(C)=O.[C-]#[O+] | -13 ± 1 | 323 ± 1 | loss of carbon monoxide |
| C=O.O=CC[C]O | 358 ± 1 | 452 ± 1 | loss of formaldehyde |

* * *

Start: O.O=CCC1CO1

| product | reaction energy (kJ/mol) | barrier (kJ/mol) | kind |
|---|---|---|---|
| OC(O)CC1CO1 | -48 ± 1 | 137 ± 1 | addition |
| CC1CO1.O=CO | -45 ± 1 | 295 ± 1 |  |

* * *

Start: C=P(C)(C)C.O=CCO

| product | reaction energy (kJ/mol) | barrier (kJ/mol) | kind |
|---|---|---|---|
| CP(C)(C)(C)OCC=O | -85 ± 3 | -9 ± 3 | addition |
| CP(C)(C)(C)O/C=C/O | -54 ± 3 | 83 ± 3 | addition |

* * *

Start: CC[C@@H]1ON=C(CCl)C[C@H]1C

| product | reaction energy (kJ/mol) | barrier (kJ/mol) | kind |
|---|---|---|---|
| CCC(=O)C(C)CC(=N)CCl | -129 ± 3 | 234 ± 9 |  |
| C/C=C/[C@H](C)C[C@H](CCl)N=O | 119 ± 3 | 268 ± 3 |  |

* * *

Start: C=[N+](C)[O-].CP(C)CC=O

| product | reaction energy (kJ/mol) | barrier (kJ/mol) | kind |
|---|---|---|---|
| C=[N+]([O-])CC(O)CP(C)C | -65 ± 3 | 96 ± 3 | addition |
| C=NC.CP(C)(=O)CC=O | -275 ± 3 | 142 ± 3 | substitution at oxygen |